Loss of bromide, calculated barrier and reaction energy (gas phase, no zero-point energy; products in contact; ±0.4 kcal/mol)

barrier, reaction energy in kcal/mol
- O=[N+]([O-])C(Br)C[O-] → O=[N+]([O-])C1CO1.[Br-]: 1.7, -21.3
- CC(C)(C)C(Br)C[O-] → CC(C)(C)C1CO1.[Br-]: 3.7, -25.9
- [O-]CC(Cl)Br → ClC1CO1.[Br-]: 4.2, -24.0
- [O-]CC(Br)Br → BrC1CO1.[Br-]: 5.2, -22.9
- [O-]CC(Cl)Br → O=CCCl.[Br-]: 18.1, -49.1
- [O-]CC(Br)Br → O=CCBr.[Br-]: 18.7, -49.0